Calculated barriers for different R in [R]C=NOC(C)=O (loss of ketene) (gas phase, no zero-point energy; products apart; closed-shell steps only; lowest routes found; machine-learned potential, ±0.6 kcal/mol)

R = ethyl: CC/C=N/OC(C)=O → C=C=O.CC/C=[NH+]/[O-]

| R | barrier (kcal/mol) | reaction energy (kcal/mol) |
|---|---|---|
| phenyl | 53.6 | 46.4 |
| isopropyl | 53.8 | 46.9 |
| trifluoromethyl | 53.8 | 43.2 |
| ethyl | 54.4 | 46.8 |
| tert-butyl | 54.6 | 47.5 |
| fluoromethyl | 55.5 | 45.3 |
| amino | 55.6 | 43.4 |
| difluoromethyl | 56.9 | 45.8 |